Calculated reaction path (gas phase, electronic energies; ±0.5 kcal/mol)

C#CC(CO)C(=O)NN=C → C=C=CC(=O)NN=C.C=O (loss of formaldehyde)

Start (Å)
C -1.39 -1.55 -1.52
C -0.37 -1.17 -1.00
C 0.88 -0.68 -0.43
C 1.65 0.16 -1.47
O 1.96 -0.58 -2.62
C 0.74 0.16 0.85
O 1.72 0.59 1.41
N -0.55 0.38 1.25
N -0.81 1.12 2.37
C -2.04 1.25 2.66
H -2.28 -1.90 -1.97
H 1.52 -1.53 -0.16
H 1.06 1.05 -1.71
H 2.59 0.48 -1.02
H 1.14 -0.85 -3.04
H -1.31 -0.03 0.72
H -2.85 0.82 2.07
H -2.28 1.83 3.54

Saddle point (Å), 45 kcal/mol above the start
C -0.71 -1.75 -1.75
C -0.09 -1.59 -0.66
C 0.93 -1.05 0.06
C 1.61 0.12 -1.54
O 1.07 -0.20 -2.65
C 0.73 0.02 1.09
O 1.66 0.45 1.73
N -0.56 0.48 1.19
N -0.87 1.48 2.05
C -2.11 1.78 2.13
H -1.52 -2.29 -2.19
H 1.79 -1.66 0.27
H 1.31 1.05 -1.05
H 2.63 -0.22 -1.35
H 0.07 -0.93 -2.43
H -1.29 0.02 0.66
H -2.89 1.28 1.56
H -2.38 2.58 2.80

Product (Å), +12 kcal/mol from the start
C -0.76 -2.43 -1.41
C 0.02 -2.18 -0.40
C 0.78 -1.86 0.62
C 1.26 1.49 -1.29
O 0.23 1.07 -1.75
C 0.64 -0.60 1.41
O 1.43 -0.31 2.28
N -0.44 0.17 1.05
N -0.58 1.42 1.55
C -1.48 2.14 1.01
H -1.66 -3.01 -1.28
H 1.61 -2.49 0.93
H 1.38 1.67 -0.21
H 2.13 1.71 -1.93
H -0.52 -2.07 -2.40
H -0.91 -0.06 0.18
H -2.11 1.78 0.19
H -1.62 3.14 1.38

Changing bonds at start, saddle and product (Å; atoms numbered as listed): C3–C4 1.54, 2.09, 3.89; O5–H15 0.96, 1.26, 3.29; C1–H15 3.03, 1.32, 1.08


OCC1=CC=C=COC1 → C=C(CO)C1C=C1C=O ([3,3] sigmatropic shift)

Start (Å)
O -0.75 1.84 1.84
C 0.19 1.69 0.78
C 0.18 0.26 0.34
C 1.31 -0.48 0.34
C 1.24 -1.83 -0.22
C 0.52 -1.94 -1.33
C -0.31 -1.18 -2.05
O -1.33 -0.49 -1.48
C -1.15 -0.33 -0.06
H -0.88 2.78 2.00
H -0.09 2.33 -0.06
H 1.20 1.97 1.10
H 2.23 -0.08 0.76
H 1.65 -2.68 0.32
H -0.25 -1.04 -3.12
H -1.28 -1.31 0.41
H -1.96 0.32 0.25

Saddle point (Å), 31 kcal/mol above the start
O -0.74 2.08 1.74
C 0.15 1.65 0.72
C 0.03 0.16 0.58
C 1.18 -0.59 0.33
C 1.17 -1.96 -0.17
C 0.64 -1.84 -1.37
C -0.18 -0.96 -2.08
O -1.37 -0.76 -1.73
C -1.22 -0.41 0.51
H -0.76 3.04 1.73
H -0.10 2.12 -0.23
H 1.19 1.91 0.97
H 2.14 -0.06 0.35
H 1.61 -2.83 0.29
H 0.24 -0.44 -2.94
H -1.34 -1.48 0.53
H -2.10 0.20 0.61

Product (Å), +7 kcal/mol from the start
O -0.27 2.27 1.97
C 0.60 1.62 1.07
C 0.01 0.32 0.62
C 0.88 -0.44 -0.33
C 0.79 -1.94 -0.38
C 0.26 -1.32 -1.39
C -0.59 -1.32 -2.58
O -0.75 -2.29 -3.28
C -1.19 -0.10 1.02
H 0.12 3.11 2.21
H 0.80 2.24 0.19
H 1.57 1.42 1.55
H 1.83 0.02 -0.55
H 0.91 -2.85 0.19
H -1.08 -0.36 -2.81
H -1.59 -1.05 0.67
H -1.78 0.49 1.70

Bond lengths, start to saddle to product (Å; atoms in order): O8–C9 1.45, 2.27, 4.84; C4–C6 2.36, 2.18, 1.51


C/N=C(\C=N)CN → C=N/C(=C\N)CN ([1,5] hydrogen shift)

Start (Å)
C -0.99 1.41 1.15
N 0.01 0.96 0.20
C 0.03 -0.24 -0.22
C -0.88 -1.35 0.20
N -1.13 -1.72 1.40
C 1.08 -0.65 -1.24
N 1.94 0.40 -1.74
H -1.36 2.38 0.82
H -0.51 1.56 2.12
H -1.84 0.73 1.29
H -1.34 -1.92 -0.60
H -0.63 -1.13 2.06
H 0.57 -1.13 -2.08
H 1.69 -1.44 -0.79
H 1.38 1.07 -2.24
H 2.31 0.91 -0.95

Saddle point (Å), 42 kcal/mol above the start
C -0.78 1.29 1.25
N 0.02 0.94 0.22
C 0.21 -0.32 -0.14
C -0.78 -1.26 0.22
N -1.63 -1.04 1.26
C 1.21 -0.63 -1.23
N 1.73 0.50 -1.98
H -1.18 2.30 1.17
H -0.49 1.02 2.26
H -1.74 0.23 1.21
H -1.14 -1.89 -0.59
H -1.09 -0.94 2.11
H 0.75 -1.34 -1.91
H 2.05 -1.15 -0.77
H 0.96 1.04 -2.35
H 2.22 1.12 -1.35

Product (Å), +1 kcal/mol from the start
C 0.27 1.39 1.60
N 0.10 1.20 0.35
C 0.12 -0.14 -0.11
C -0.86 -1.01 0.16
N -2.04 -0.75 0.87
C 1.22 -0.44 -1.09
N 1.16 0.31 -2.34
H 0.26 2.41 1.98
H 0.45 0.58 2.30
H -2.00 0.09 1.42
H -0.83 -1.99 -0.31
H -2.37 -1.52 1.42
H 1.21 -1.50 -1.32
H 2.19 -0.22 -0.62
H 0.28 0.13 -2.79
H 1.16 1.31 -2.13

Bond lengths, start to saddle to product (Å; atoms in order): C1–H10 1.09, 1.43, 2.63; N5–H10 2.55, 1.28, 1.01